Computed activation energies (gas phase, no zero-point energy)

# CC1=CSCN=C1

| product | barrier (kcal/mol) | kind |
|---|---|---|
| C=N/C=C(/C)C=S | 27.4 ± 0.5 | ring opening |
| C[C@@H]1[C@H]2N=CS[C@@H]12 | 47.4 ± 0.5 |  |
| CC1=CN=CSC1 | 49.4 ± 0.5 | [1,5] hydrogen shift |

---

# CCSC(=O)C(=S)Cl

| product | barrier (kcal/mol) | kind |
|---|---|---|
| CC=S.O=C=C(S)Cl | 50.9 ± 0.6 |  |
| CCSC(=S)C(=O)Cl | 51.6 ± 0.6 |  |
| C=C.OC(=S)C(=S)Cl | 55.0 ± 0.6 | loss of ethylene |
| CCSC12O[S+]1[C-]2Cl | 57.3 ± 2.1 |  |
| CCOC(=S)C(=S)Cl | 60.0 ± 0.6 | [1,3] shift of a group |
| C=C.O=C(S)C(=S)Cl | 75.5 ± 0.6 | loss of ethylene |